Computed reactions and barriers (gas phase, no zero-point energy; relative to separate molecules)

C1OC1C[C:1]#[N:2].C[BH:3]C → C[B:3](C)[N:2]=[CH:1]CC1CO1 (addition): broken B3–H4; formed C1–H4, N2–B3; barrier 11.2 ± 0.6 kcal/mol; energy change -36.0 ± 0.6 kcal/mol

C[BH:4]C.N#C[CH2:3][CH:1]1C[O:2]1 → C[BH-:4](C)[OH+:2]C/[CH:1]=[CH:3]/C#N (two become one): broken C1–O2, C3–H5; formed O2–H5, O2–B4; barrier 57.1 ± 0.6 kcal/mol; energy change -20.4 ± 0.6 kcal/mol

C[BH:4]C.N#CC[CH:3]1[CH2:1][O:2]1 → C[BH-:4](C)/[O+:2]=[CH:1]/[CH2:3]CC#N (two become one): broken C1–H5, O2–C3; formed O2–B4, C3–H5; barrier 61.0 ± 2.1 kcal/mol; energy change -30.8 ± 0.6 kcal/mol